[1,3] hydrogen shift, calculated (gas phase, no zero-point energy; closed-shell steps only; ±0.6 kcal/mol)

barrier in kcal/mol
CCC/C=C/N | CCC/[C-]=C/[NH3+] | 72.9
O=N[C@@]12CC[C@@H]1CNN2 | [O-]N[C@@]12CC[C@@H]1C[NH+]=N2 | 38.2
C=CC(S)N/C=C/B(O)O | C=CC(S)/N=C/CB(O)O | 62.9
C=CCN/C=C/C1CC1 | C=[C-]C[NH2+]/C=C/C1CC1 | 76.0
CNC(=O)C(C)C=O | CN/C(O)=C(/C)C=O | 56.5
C=CC(F)N/C=C/CF | C=CC(F)/N=C/CCF | 67.0
C=CC(S)N/C=C/C(N)=O | C=CC(S)N/C=C/C(=N)O | 46.1
NC1COC(=O)CO1 | NC1COC(O)=CO1 | 72.8
O=CSC(=O)CCCl | O=CS/C(O)=C\CCl | 70.0
O=C1NCC(O)(O)N1 | OC1=NC(O)(O)CN1 | 54.9